Calculated reactions, lowest barriers found (electronic energies, gas phase; products apart; closed-shell steps only)

**C/C(=C\F)[C@@]1(F)C[C@H]1F**
1. C/C(CF)=C(F)/C=C\F; energy change -10.7 ± 0.6 kcal/mol, barrier 57.3 ± 2.1 kcal/mol

---

**C=CC(C)(CF)CCF**
1. C/C=C(\C)CF.C=CF; energy change +21.7 ± 0.6 kcal/mol, barrier 61.6 ± 0.6 kcal/mol
2. C=CC(C)(C=C)CF.F; energy change +13.2 ± 0.6 kcal/mol, barrier 62.1 ± 0.7 kcal/mol  (loss of hydrogen fluoride)
3. C[C@@H]1[C@H](F)C[C@@]1(C)CF; energy change -2.8 ± 0.6 kcal/mol, barrier 70.8 ± 2.1 kcal/mol
4. C[C@@]1(CF)CC[C@@H](F)C1; energy change -20.5 ± 0.6 kcal/mol, barrier 74.3 ± 2.1 kcal/mol
5. C[C@@H]1[C@@H](F)[C@@]1(C)CCF; energy change +5.4 ± 0.6 kcal/mol, barrier 80.9 ± 2.1 kcal/mol
6. C[C@@]1(CF)CC[C@H](F)C1; energy change -21.7 ± 0.6 kcal/mol, barrier 99.8 ± 0.6 kcal/mol

---

**COC1([O-])C=CC(=O)C=C1[Si](C)(C)C**
1. COC1C=C([O-])C=C([Si](C)(C)C)C1=O; energy change +0.7 ± 1.0 kcal/mol, barrier 8.6 ± 1.0 kcal/mol  ([1,2] shift of a group)

---

**C[C@@H]1N[C@@]1(C)CBr**
1. C/C=[NH+]\[C-](C)CBr; energy change +20.0 ± 0.5 kcal/mol, barrier 48.8 ± 0.5 kcal/mol  (ring opening)
2. C=C(C)NC(C)Br; energy change -13.2 ± 0.5 kcal/mol, barrier 53.6 ± 0.6 kcal/mol
3. CC/N=C(\C)CBr; energy change -9.2 ± 0.5 kcal/mol, barrier 70.8 ± 0.5 kcal/mol
4. C.CC1N=C1CBr; energy change +28.9 ± 0.5 kcal/mol, barrier 105.2 ± 0.5 kcal/mol  (loss of methane)

---

**C=C/C(N)=N/OCC**
1. CCON1CC=C1N; energy change +29.6 ± 0.6 kcal/mol, barrier 47.4 ± 0.6 kcal/mol  (ring closure (ring of 4))
2. C=C.C=CC(N)N=O; energy change +49.0 ± 0.6 kcal/mol, barrier 69.5 ± 0.6 kcal/mol  (loss of ethylene)
3. C=C=C(N)NOCC; energy change +37.3 ± 0.6 kcal/mol, barrier 71.7 ± 0.6 kcal/mol  ([1,3] hydrogen shift)
4. C=CC(=N)NOCC; energy change +12.2 ± 0.6 kcal/mol, barrier 73.0 ± 0.6 kcal/mol
5. C=CC(=N)N=O.CC; energy change +38.1 ± 0.6 kcal/mol, barrier 76.7 ± 0.6 kcal/mol  (loss of ethane)

---

**C=C(N)C1(C)NNCS1**
1. C/C(N)=C(/C)SCN=N; energy change +8.4 ± 0.6 kcal/mol, barrier 35.7 ± 0.6 kcal/mol
2. C=C(N)/C(C)=N\NCS; energy change +5.2 ± 0.6 kcal/mol, barrier 41.3 ± 0.7 kcal/mol
3. C=NNC(C)(S)C(=C)N; energy change +10.8 ± 0.7 kcal/mol, barrier 49.9 ± 0.6 kcal/mol
4. C=C(N)C(=C)NNCS; energy change +15.8 ± 0.6 kcal/mol, barrier 61.4 ± 0.6 kcal/mol
5. CC(=N)C1(C)NNCS1; energy change -0.2 ± 0.6 kcal/mol, barrier 68.2 ± 0.7 kcal/mol  ([1,3] hydrogen shift)

---

**CS[C@@](C)(S)[C@H](C)C#CCl**
1. CC(=S)C(C)C#CCl.CS; energy change +18.8 ± 0.7 kcal/mol, barrier 36.2 ± 0.7 kcal/mol  (loss of methanethiol)
2. CCC#CCl.CSC(C)=S; energy change +9.3 ± 0.7 kcal/mol, barrier 75.3 ± 0.7 kcal/mol
3. C.CSC(=S)C(C)C#CCl; energy change +8.6 ± 0.7 kcal/mol, barrier 84.2 ± 2.1 kcal/mol  (loss of methane)

---

**CC(C)(O)CS**
1. CC1(C)CS1.O; energy change +12.1 ± 0.4 kcal/mol, barrier 56.1 ± 0.4 kcal/mol  (loss of water)
2. CC(C)=CS.O; energy change +14.9 ± 0.4 kcal/mol, barrier 68.7 ± 0.4 kcal/mol  (loss of water)
3. C=C(C)CS.O; energy change +17.0 ± 0.4 kcal/mol, barrier 70.2 ± 0.4 kcal/mol  (loss of water)
4. CCC(C)=O.S; energy change +9.0 ± 0.4 kcal/mol, barrier 78.4 ± 0.4 kcal/mol  (loss of hydrogen sulfide)
5. C=S.CC(C)O; energy change +31.5 ± 0.4 kcal/mol, barrier 79.8 ± 0.5 kcal/mol
6. CC1(C)CO1.S; energy change +33.5 ± 0.4 kcal/mol, barrier 80.6 ± 0.5 kcal/mol  (loss of hydrogen sulfide)
7. CC(C)(O)C=S.[H][H]; energy change +34.7 ± 0.4 kcal/mol, barrier 81.2 ± 0.4 kcal/mol  (loss of hydrogen)
8. CC(C)=O.CS; energy change +12.7 ± 0.4 kcal/mol, barrier 88.7 ± 0.4 kcal/mol  (loss of methanethiol)